Calculated reaction energies (gas phase, no zero-point energy; relative to separate molecules; from a machine-learned potential, ±1 kcal/mol)

reactant: C/N=C1/P(C)N(O)[S:4]1.F[Si:1]1=C[C:2][NH:3]C1
product: C/N=C1/P(C)N(O)[S+:4]1[Si:1]1(F)C=[CH:2][N-:3]C1
bonds: broken N3–H5; formed Si1–S4, C2–H5
reaction energy: -43.2 kcal/mol